Calculated reactions (gas phase, no zero-point energy; reactants and products apart; ±0.8 kcal/mol)

reactant: C[C@H]1[C@H]2[C@@H:1]1[BH:2]2.ClC1SC[C:4]1=[O:3]
product: C[C@H]1[C@H]2[C@@H:1]1[C@:4]1(CS[C@@H]1Cl)[O:3][BH:2]2
bonds: broken C1-B2; formed C1-C4, B2-O3
barrier: 7.0 kcal/mol
reaction energy: -75.4 kcal/mol

reactant: C[C@@H]1[C@H:1]2[BH:2][C@@H:3]12.O=C1C[S:4][CH:5]1Cl
product: CC1[CH:1]=[CH:3]1.O=C1C[S:4][BH:2][CH:5]1Cl
bonds: broken C1-B2, B2-C3, S4-C5; formed B2-S4, B2-C5
barrier: 35.6 kcal/mol
reaction energy: -18.0 kcal/mol

reactant: C[C@H]1[C@H]2[C@@H]1[BH:1]2.O=[C:2]1[CH2:3][S:4][CH:5]1Cl
product: CC1C2C1[BH-:1]2[S+:4]=[CH2:3].O=[C:2]=[CH:5]Cl
bonds: broken C2-C3, S4-C5; formed B1-S4
barrier: 49.0 kcal/mol
reaction energy: 33.4 kcal/mol


reactant: CP[C:2](C)=[C:3]=O.C[Si]1([SH:1])CCC1
product: CP[CH:2](C)[C:3](=O)[S:1][Si]1(C)CCC1
bonds: broken S1-H4; formed S1-C3, H4-C2
barrier: 27.8 kcal/mol
reaction energy: -29.1 kcal/mol

reactant: CP[C:2](C)=[C:3]=O.C[Si]1(S)C[CH2:1]C1
product: CP[C@@H:2](C)[C:3](=O)[C@@H:1]1C[Si@@](C)(S)C1
bonds: broken C1-H4; formed C1-C3, H4-C2
barrier: 68.6 kcal/mol
reaction energy: -28.2 kcal/mol

reactant: CP[C:3](C)=[C:4]=O.C[Si]1(S)C[CH2:2][CH2:1]1
product: CP[C@:3]1(C)[CH2:2]C[Si@](C)(S)[CH2:1][C:4]1=O
bonds: broken C1-C2; formed C1-C4, C2-C3
barrier: 69.1 kcal/mol
reaction energy: -47.1 kcal/mol

reactant: CP[C:2](C)=C=[O:3].C[Si]1(S)CC[CH2:1]1
product: CP[C@:2](C)([C][OH:3])[C@H:1]1CC[Si@@]1(C)S
bonds: broken C1-H4; formed C1-C2, H4-O3
barrier: 76.0 kcal/mol
reaction energy: 31.1 kcal/mol